Calculated reactions and barriers (electronic energies, gas phase; products apart; closed-shell steps only)

CC[O:1][N:2]1[CH2:3][CH:4]1N>>CC[O:1][CH:4](N)[N:2]=[CH2:3]
broken O1–N2, C3–C4; formed O1–C4
barrier 39.4 ± 0.5 kcal/mol; ΔE -43.9 ± 0.5 kcal/mol

CCO[N:1]1C[CH:2]1[NH2:3]>>CCO[NH:1]C[CH:2]=[NH:3]
broken N1–C2, N3–H4; formed N1–H4
barrier 43.4 ± 0.5 kcal/mol; ΔE -10.2 ± 0.5 kcal/mol

CCO[N:1]1[CH2:2][CH:3]1N>>CCO/[N:1]=[CH:2]/[CH2:3]N
broken N1–C3, C2–H4; formed C3–H4
barrier 50.6 ± 0.5 kcal/mol; ΔE -19.0 ± 0.5 kcal/mol

CC[O:1][N:2]1C(N)[CH2:3]1>>CC[OH:1].NC1[N:2]=[CH:3]1
broken O1–N2, C3–H4; formed O1–H4
barrier 65.6 ± 0.5 kcal/mol; ΔE -6.3 ± 0.5 kcal/mol

* * *

NC1=C(Br)[CH2:1]O[CH:2]1[Cl:3]>>Nc1c(Br)[cH:1]o[cH:2]1.[ClH:3]
broken C1–H4, C2–Cl3; formed Cl3–H4
barrier 34.2 ± 0.6 kcal/mol; ΔE 9.2 ± 0.6 kcal/mol

N[C:1]1=C(Br)[CH2:2][O:3][CH:4]1[Cl:5]>>N[C:1](C(Br)=[CH2:2])([CH:4]=[O:3])[Cl:5]
broken C2–O3, C4–Cl5; formed C1–Cl5
barrier 45.0 ± 0.6 kcal/mol; ΔE 8.0 ± 0.6 kcal/mol

N[C:1]1=[C:2](Br)CO[CH:3]1[Cl:4]>>N[C@@:1]1([Cl:4])[C@:2]2(Br)CO[C@H:3]12
broken C3–Cl4; formed C1–Cl4, C2–C3
barrier 53.3 ± 0.6 kcal/mol; ΔE 40.4 ± 0.6 kcal/mol

Cl[CH:3]1OCC(Br)=[C:2]1[NH2:1]>>Cl[CH2:3]OCC(Br)=[C:2]=[NH:1]
broken N1–H4, C2–C3; formed C3–H4
barrier 114.5 ± 0.6 kcal/mol; ΔE 30.9 ± 0.6 kcal/mol

* * *

C[C@@H]1[C@H:1](C=O)[C@@:2]1(C)[PH2:3]>>CC([CH2:1]C=O)[C:2](C)=[PH:3]
broken C1–C2, P3–H4; formed C1–H4
barrier 56.2 ± 2.1 kcal/mol; ΔE -6.0 ± 0.6 kcal/mol

C[C@@H:1]1[C@H](C=O)[C@@:2]1(C)[PH2:3]>>C[CH2:1]C(C=O)[C:2](C)=[PH:3]
broken C1–C2, P3–H4; formed C1–H4
barrier 68.2 ± 2.1 kcal/mol; ΔE -6.5 ± 0.6 kcal/mol

* * *

Br[C@@:1]12N[C@@H:2](C=C[O:3]1)[O:4]2>>Br[C:1](N/[CH:2]=C\C=[O:3])=[O:4]
broken C1–O3, C2–O4
barrier 18.8 ± 0.6 kcal/mol; ΔE -49.3 ± 0.6 kcal/mol

Br[C@@:1]12OC=C[C@@H:3]([NH:2]1)[O:4]2>>Br[C:1](O/C=C\[CH:3]=[O:4])=[NH:2]
broken C1–O4, N2–C3
barrier 31.5 ± 0.6 kcal/mol; ΔE -18.9 ± 0.6 kcal/mol

* * *

CC/C(=C/[CH:2]1CC[O:3]1)[OH:1]>>CCC(/C=[CH:2]\CC[OH:3])=[O:1]
broken O1–H4, C2–O3; formed O3–H4
barrier 21.4 ± 0.4 kcal/mol; ΔE -17.4 ± 0.4 kcal/mol

CC/C(=C/[CH:2]1OC[CH2:3]1)[OH:1]>>CCC(/C=[CH:2]\OC[CH3:3])=[O:1]
broken O1–H4, C2–C3; formed C3–H4
barrier 55.4 ± 0.4 kcal/mol; ΔE -12.1 ± 0.4 kcal/mol

CC/[C:1](O)=C/[CH:2]1CC[O:3]1>>CC[C:1]1(O)C=[CH:2]CC[O:3]1
broken C2–O3; formed C1–O3
barrier 56.7 ± 2.0 kcal/mol; ΔE -21.7 ± 0.4 kcal/mol

C[CH2:1]/C(O)=C/[CH:2]1OC[CH2:3]1>>C/[CH:1]=C(O)/C=[CH:2]/OC[CH3:3]
broken C1–H4, C2–C3; formed C3–H4
barrier 82.7 ± 0.4 kcal/mol; ΔE -3.6 ± 0.4 kcal/mol

* * *

CCC(=C(C)[CH3:1])[CH:2](CC)[Cl:3]>>CC/C(C(C)=[CH2:1])=[CH:2]\CC.[ClH:3]
broken C1–H4, C2–Cl3; formed Cl3–H4
barrier 38.2 ± 0.7 kcal/mol; ΔE 16.6 ± 0.7 kcal/mol

CCC(Cl)C(=C(C)[CH3:3])[CH2:2][CH3:1]>>CCC(Cl)C(C(C)=[CH2:3])=[CH2:2].[CH4:1]
broken C1–C2, C3–H4; formed C1–H4
barrier 81.4 ± 2.1 kcal/mol; ΔE 19.5 ± 0.7 kcal/mol